Loss of ethylene, calculated (gas phase, no zero-point energy; products apart; closed-shell steps only; machine-learned potential)

barrier, reaction energy in kcal/mol
C=C(S)/C(SCC)=C1\CN1>>C=C.C=C(S)C(=S)C1CN1  48.0 ± 0.7  +13.9 ± 0.7
CCS/N=C(\C)C(C)C>>C=C.CC(C)C(C)N=S  63.4 ± 0.6  +48.9 ± 2.1
CCO/C(C)=C(/C)CC>>C=C.CC/C(C)=C(/C)O  67.2 ± 0.4  +15.5 ± 0.4
CCC(Br)C(=O)C(C)=O>>C=C.CC(=O)/C(O)=C\Br  64.9 ± 0.6  +35.2 ± 0.6
CCOC(=N)C(C)CC>>C=C.CCC(C)C(N)=O  56.7 ± 0.6  +5.5 ± 0.6
C=C(F)C(CC)CCF>>C/C(F)=C/CCF.C=C  59.7 ± 0.6  +24.0 ± 0.6